Calculated reactions (gas phase, electronic energies; products apart)

reactant: CO/C(=N/[O:2][OH:3])[CH2:1]N
product: CO/C(N=[O:2])=[CH:1]\N.[OH2:3]
bonds: broken C1–H4, O2–O3; formed O3–H4
barrier: 29.3 ± 2.1 kcal/mol
reaction energy: -37.6 ± 0.6 kcal/mol

reactant: CO/[C:1](CN)=N/[O:2][OH:3]
product: CO[C:1](CN)(N=[O:2])[OH:3]
bonds: broken O2–O3; formed C1–O3
barrier: 31.1 ± 2.1 kcal/mol
reaction energy: -46.4 ± 0.6 kcal/mol